Calculated barriers for different R in [R]CO[N+](=O)[O-] (electronic energies, gas phase; products apart; closed-shell steps only; lowest routes found; machine-learned potential)

R = dimethylamino: CN(C)CO[N+](=O)[O-] → CN(C)C=O.O=NO

barrier, reaction energy (kJ/mol)
- cyanomethyl  190 ± 3  -72 ± 2
- methyl  194 ± 2  -75 ± 2
- bromo  169 ± 2  -106 ± 2
- methoxy  179 ± 2  -150 ± 2
- 2-oxopropyl  189 ± 3  -70 ± 3
- chloro  172 ± 2  -109 ± 2
- carboxy  182 ± 2  -64 ± 2
- methoxycarbonyl  184 ± 3  -58 ± 3
- acetyl  175 ± 2  -69 ± 2
- 4-pyridyl  177 ± 3  -86 ± 3
- methylsulfonyl  177 ± 3  -66 ± 3
- cyclobutyl  189 ± 3  -75 ± 3
- dimethylamino  173 ± 2  -155 ± 2
- silyl  185 ± 2  -46 ± 2
- fluoro  177 ± 2  -129 ± 2
- 4-chlorophenyl  178 ± 4  -92 ± 4
- cyano  183 ± 2  -65 ± 2
- fluoromethyl  192 ± 2  -70 ± 2